Computed reactions and their energies (gas phase, no zero-point energy; reactants and products apart; ±0.8 kcal/mol)

From N#CCC1(Br)CNO1
→ C=N.N#CCC(=O)Br: reaction energy -31.1 kcal/mol
→ Br.N#C/C=C1\CNO1: reaction energy 16.8 kcal/mol
→ N#C/C=C(/Br)CNO: reaction energy -5.8 kcal/mol

From C1OC12CP2.Clc1ccco1
→ Cl[C@]1(P2C[C@]23CO3)C=CCO1: reaction energy -12.8 kcal/mol
→ Cl[C@H]1C=C[C@H](P2C[C@@]23CO3)O1: reaction energy -13.2 kcal/mol
→ ClC1=CC[C@H](P2C[C@]23CO3)O1: reaction energy -10.0 kcal/mol
→ Cl[C@]12C=C[C@H](O1)[C@]1(CO2)CP1: reaction energy -36.6 kcal/mol
→ Cl[C@]1([C@H]2O[C@@]23CP3)C=CCO1: reaction energy -15.4 kcal/mol
→ Cl[C@H]1C=C[C@H]([C@@H]2P[C@@]23CO3)O1: reaction energy -12.8 kcal/mol

From C=CN=C=O.NC1C=C1C=O
→ N[C@H]1[C@H]2CC=NC(=O)[C@@]12C=O: reaction energy -58.4 kcal/mol
→ N[C@H]1[C@@H]2CC=NC(=O)[C@]12C=O: reaction energy -61.1 kcal/mol
→ N[C@H]1C2=CO[C@@H](N=C=O)C[C@H]21: reaction energy -33.2 kcal/mol
→ N[C@H]1C2=COC[C@H](N=C=O)[C@@H]21: reaction energy -28.2 kcal/mol
→ C=CN(C=O)C1C(N)=C1C=O: reaction energy -25.4 kcal/mol
→ C=C=NC(=O)[C@H](O)C1=C[C@@H]1N: reaction energy 4.2 kcal/mol